Ring opening, calculated barrier and reaction energy (gas phase, no zero-point energy; closed-shell steps only)

barrier, reaction energy in kcal/mol
C[C@H](F)[C@@]1(C)NS1 | C/C(=[NH+]\[S-])C(C)F | 29.0 ± 0.5 | -3.5 ± 0.5
CNC1NCOP(N(C)C)S1 | CN/C=[NH+]/COP([S-])N(C)C | 33.7 ± 0.8 | +11.1 ± 0.8
C/C(O)=C(\F)C1=CNN1O | C/C(O)=C(F)/C(C=N)=N\O | 16.5 ± 0.7 | -42.0 ± 0.7
CC1SON1C | C/C=[N+](/C)O[S-] | 26.7 ± 0.4 | +12.0 ± 0.5
NCC1SC(O)=C1F | NC/C=C(\F)C(O)=S | 22.3 ± 0.6 | -16.2 ± 0.6
CC1SON1C | C/C=[S+]/O[N-]C | 46.1 ± 2.0 | +37.9 ± 2.0
C=NC1=CC1F | C=N[C]/C=C/F | 25.8 ± 0.4 | -3.3 ± 0.4
CC(=S)C(C)C1=COC1 | C=C(C=O)C(C)C(C)=S | 29.1 ± 0.6 | -28.8 ± 0.6
CC1(C)C=C1S | CC(C)=C[C]S | 24.8 ± 0.4 | +7.4 ± 0.4
CN/C(=C/N)C1=C(Cl)N(C)O1 | C/N=C(\Cl)C(=O)/C(=C\N)NC | 17.8 ± 0.8 | -65.7 ± 0.8
FC1(N=S)NSCOO1 | [O-]OCS/[NH+]=C(\F)N=S | 28.3 ± 2.1 | +24.2 ± 2.1
N[C@]12C=C[C@H]1S2 | Nc1cccs1 | 29.3 ± 2.0 | -55.9 ± 0.4
CC1SON1C | CC([S-])[N+](C)=O | 18.9 ± 2.0 | -5.3 ± 0.4